Lowest calculated barriers found (electronic energies, gas phase; reactants and products apart; closed-shell steps only; machine-learned potential)

CC(=O)ONCOc1ccccc1
* CC(=O)O.N=COc1ccccc1, barrier 201 ± 4 kJ/mol; ΔE -131 ± 4 kJ/mol  (loss of acetic acid)
* CC(=O)ONCOC1=C=CC=CC1, barrier 423 ± 4 kJ/mol; ΔE +292 ± 4 kJ/mol

---

CC/N=C(\C)NS
* CCN/C(C)=N/S, barrier 165 ± 2 kJ/mol; ΔE -22 ± 2 kJ/mol  ([1,3] hydrogen shift)
* CCN(S)C(C)=N, barrier 182 ± 2 kJ/mol; ΔE -10 ± 2 kJ/mol  ([1,3] shift of a group)
* C=C.CC(=N)NS, barrier 303 ± 2 kJ/mol; ΔE +78 ± 2 kJ/mol  (loss of ethylene)
* C.C=NC(=C)NS, barrier 339 ± 2 kJ/mol; ΔE +114 ± 2 kJ/mol  (loss of methane)
* C.CCN=C=NS, barrier 380 ± 2 kJ/mol; ΔE +89 ± 2 kJ/mol  (loss of methane)

---

CC(Cl)C1=NN1.CC1=CC1[SiH3]
* CC1=C[C@@H]1[SiH2]NC(=N)[C@H](C)Cl, barrier 102 ± 9 kJ/mol; ΔE -422 ± 3 kJ/mol

---

BrCCC1=NC1.CC(P)OC#N
* CC(P)OC(=N)N1C=C1CCBr, barrier 151 ± 4 kJ/mol; ΔE +27 ± 4 kJ/mol  (addition)
* C[C@@H](P)OC1=NN2C[C@]12CCBr, barrier 181 ± 9 kJ/mol; ΔE +5 ± 4 kJ/mol  ([2+2] cycloaddition)
* C=N[C@@]1(CCBr)N=C1O[C@@H](C)P, barrier 230 ± 9 kJ/mol; ΔE -72 ± 4 kJ/mol

---

CBNC.CC(C)(N)N=S
* CNB(C)[NH+]([S-])C(C)(C)N, barrier 116 ± 9 kJ/mol; ΔE -189 ± 9 kJ/mol  (addition)

---

CC(=O)ONCCO
* CC(=O)O.N=CCO, barrier 184 ± 2 kJ/mol; ΔE -102 ± 2 kJ/mol  (loss of acetic acid)
* C=N.C=O.CC(=O)O, barrier 200 ± 3 kJ/mol; ΔE +6 ± 2 kJ/mol
* CC(=O)OCC[NH2+][O-], barrier 202 ± 3 kJ/mol; ΔE +80 ± 2 kJ/mol
* CC(=O)OCCNO, barrier 258 ± 2 kJ/mol; ΔE +4 ± 2 kJ/mol
* CC(=O)O.OC1CN1, barrier 273 ± 2 kJ/mol; ΔE -37 ± 2 kJ/mol  (loss of acetic acid)
* C=C(O)ONCCO, barrier 318 ± 2 kJ/mol; ΔE +118 ± 2 kJ/mol  ([1,3] hydrogen shift)
* C=CNOC(C)=O.O, barrier 329 ± 2 kJ/mol; ΔE +50 ± 2 kJ/mol  (loss of water)
* C=C=O.OCCNO, barrier 331 ± 2 kJ/mol; ΔE +169 ± 2 kJ/mol  (loss of ketene)
* CC(=O)C(O)CNO, barrier 397 ± 2 kJ/mol; ΔE +43 ± 2 kJ/mol
* C=O.CNOC(C)=O, barrier 418 ± 2 kJ/mol; ΔE +88 ± 2 kJ/mol  (loss of formaldehyde)

---

C=CC1(O)C=CC=C1C
* C[C@@]12C=C[C@H]3[C@@H](C1)[C@]32O, barrier 190 ± 2 kJ/mol; ΔE +72 ± 2 kJ/mol
* C=CC1=C(C)C=CC1O, barrier 207 ± 2 kJ/mol; ΔE -17 ± 2 kJ/mol  ([1,5] shift of a group)
* C=C1C=C[C@@H]2[C@@H](C)[C@]12O, barrier 246 ± 8 kJ/mol; ΔE +17 ± 2 kJ/mol
* C=C[C@@]12CC=C[C@]1(C)O2, barrier 270 ± 2 kJ/mol; ΔE +33 ± 2 kJ/mol
* C=C1C=C[C@@H]2CC[C@]12O, barrier 278 ± 2 kJ/mol; ΔE -2 ± 2 kJ/mol
* C=C[C@@]12O[C@@H]1C=C[C@H]2C, barrier 287 ± 2 kJ/mol; ΔE +53 ± 2 kJ/mol
* C#C.CC1=CCC=C1O, barrier 287 ± 2 kJ/mol; ΔE +138 ± 2 kJ/mol  (loss of acetylene)
* C=CC1(O)CC=CC1=C, barrier 316 ± 2 kJ/mol; ΔE -5 ± 2 kJ/mol  ([1,5] hydrogen shift)

---

CC(C)(Cl)C(C)(N)C=O
* CC(N)(Cl)C(C)(C)C=O, barrier 205 ± 3 kJ/mol; ΔE -9 ± 3 kJ/mol
* CC(C)=C(C)N.Cl.[C-]#[O+], barrier 236 ± 3 kJ/mol; ΔE +73 ± 3 kJ/mol
* CC(C)(Cl)[C@@]1(C)N[C@H]1O, barrier 274 ± 3 kJ/mol; ΔE +79 ± 3 kJ/mol
* C/C([NH3+])=C\[O-].C=C(C)Cl, barrier 298 ± 3 kJ/mol; ΔE +303 ± 3 kJ/mol
* C[C@]1(Cl)C[C@@H](O)[C@@]1(C)N, barrier 375 ± 3 kJ/mol; ΔE +34 ± 3 kJ/mol
* CC(=N)C=O.CC(C)Cl, barrier 415 ± 3 kJ/mol; ΔE +73 ± 3 kJ/mol

---

COC(=O)/C(O)=N\N1CC1
* COC(=O)C(=O)NN1CC1, barrier 157 ± 3 kJ/mol; ΔE -41 ± 3 kJ/mol  ([1,3] hydrogen shift)
* COC(=O)C1(O)CCN=N1, barrier 205 ± 9 kJ/mol; ΔE -129 ± 3 kJ/mol  ([1,3] shift of a group)
* COCCN1N=C(O)C1=O, barrier 338 ± 9 kJ/mol; ΔE +32 ± 3 kJ/mol

---

CC(=O)C=C1CC1
* C=C1C=C(C)OC1, barrier 148 ± 1 kJ/mol; ΔE -77 ± 1 kJ/mol  ([1,5] shift of a group)
* C/C(O)=C/C1=CC1, barrier 185 ± 1 kJ/mol; ΔE +79 ± 1 kJ/mol  ([1,5] hydrogen shift)
* C=C(O)C=C1CC1, barrier 284 ± 1 kJ/mol; ΔE +44 ± 1 kJ/mol  ([1,3] hydrogen shift)
* CC(O)=C=C1CC1, barrier 292 ± 1 kJ/mol; ΔE +110 ± 1 kJ/mol  ([1,3] hydrogen shift)
* C=C/C=C\C(C)=O, barrier 316 ± 1 kJ/mol; ΔE -72 ± 1 kJ/mol
* C[C@@]12O[C@@H]1C21CC1, barrier 319 ± 1 kJ/mol; ΔE +243 ± 1 kJ/mol

---

C/C=C(Br)/C(F)=N/O
* CC1C(Br)=C(F)N1O, barrier 177 ± 2 kJ/mol; ΔE +100 ± 2 kJ/mol  (ring closure (ring of 4))
* C/C=C(\Br)C#[N+][O-].F, barrier 200 ± 2 kJ/mol; ΔE +92 ± 2 kJ/mol  (loss of hydrogen fluoride)
* C=C/C(Br)=C(/F)NO, barrier 303 ± 2 kJ/mol; ΔE +66 ± 2 kJ/mol  ([1,5] hydrogen shift)

---

C=C(C)N(S)PC
* C[P-][N+](S)=C(C)C, barrier 161 ± 2 kJ/mol; ΔE +91 ± 2 kJ/mol  ([1,4] hydrogen shift)
* CPC/C(C)=N/S, barrier 179 ± 2 kJ/mol; ΔE -24 ± 2 kJ/mol  ([1,3] shift of a group)
* C=C(C)/N=P\C.S, barrier 208 ± 9 kJ/mol; ΔE +27 ± 2 kJ/mol  (loss of hydrogen sulfide)
* C=P.CC(C)=NS, barrier 220 ± 2 kJ/mol; ΔE +96 ± 2 kJ/mol